Calculated relative energies of isomers, kJ/mol (electronic energies, gas phase; best shapes found)

| isomer | energy |
|---|---|
| CC(CS)C(=N)O | 0 |
| CCC(N)(O)C=S | 51 ± 2 |
| C[C@@H]1[C@@H](S)[C@@]1(N)O | 91 ± 2 |

| isomer | energy |
|---|---|
| CC/N=C(/CCO)OC | 0 |
| CCN/C(=C\CO)OC | 39 ± 3 |
| CCNC1(OC)CCO1 | 56 ± 3 |

| isomer | energy |
|---|---|
| O=S(=O)(O)OCc1cccs1 | 0 |
| O=C[C@@H]1SC=C[C@H]1S(=O)(=O)O | 46 ± 3 |
| O=S1(O)(O)OCc2sccc21 | 190 ± 3 |
| C=C=CC(=S)COS(=O)(=O)O | 195 ± 3 |

| isomer | energy |
|---|---|
| CC#C/C=C/N=N | 0 |
| CC#CC1C=NN1 | 39 ± 2 |
| C=C=C=CNN=C | 44 ± 2 |
| CC#C[C-]1CN=[NH+]1 | 108 ± 2 |

| isomer | energy |
|---|---|
| C=NS[C@@H]1C[C@H](C)[C@@H](N)C1 | 0 |
| C=NS[C@@H]1CCC[C@@H]1CN | 13 ± 3 |
| C=C[C@@H]1CNS[C@@H]1CCN | 35 ± 3 |
| NCCC1C=CCCNS1 | 36 ± 3 |
| C=NSC1CCCNCC1 | 40 ± 3 |
| C=CCC(CCN)SN=C | 84 ± 3 |

| isomer | energy |
|---|---|
| CNCCC#N | 0 |
| CNC1CC1=N | 168 ± 2 |
| C=C([NH-])/C=[NH+]/C | 169 ± 9 |

| isomer | energy |
|---|---|
| CC(C)(CC#N)C(=O)Br | 0 |
| CO/C(Br)=C(\C)CC#N | 127 ± 3 |
| CO/C(C)=C(\Br)CC#N | 140 ± 3 |
| CO[C@]1(Br)[C@H](C#N)[C@@H]1C | 156 ± 3 |
| CO/C(Br)=C(\C)C1C=N1 | 304 ± 3 |

| isomer | energy |
|---|---|
| CC1(C(=O)C#CCl)NCNO1 | 0 |
| C=NOC(C)(N)C(=O)C#CCl | 10 ± 3 |
| C/C(NCN=O)=C(/O)C#CCl | 86 ± 3 |

| isomer | energy |
|---|---|
| CCC(C)(C(=O)S)C(N)=S | 0 |
| CCC(C)(C(=N)S)C(=O)S | 52 ± 3 |
| CC[C@@]1(C)C(=N)S[C@]1(O)S | 96 ± 3 |

| isomer | energy |
|---|---|
| O=S1(=O)OCCCCO1 | 0 |
| C=CCCOS(=O)(=O)O | 46 ± 3 |
| O=S12(O)CC(CCO1)O2 | 219 ± 3 |
| O=[SH]1(O)OCC=CCO1 | 296 ± 3 |